Reactions found by calculation (gas phase, no zero-point energy; products apart; machine-learned potential)

CN1OCC1C([OH:1])=[S:2]>>CN1OCC1C(=[O:1])[SH:2]
broken O1-H3; formed S2-H3
barrier 32.4 ± 0.6 kcal/mol, reaction energy -1.8 ± 0.6 kcal/mol

C[N:1]1[O:2][CH2:3][CH:4]1C(O)=S>>C/[N:1]=[CH:4]/C(O)=S.[O:2]=[CH2:3]
broken N1-O2, C3-C4
barrier 37.6 ± 2.1 kcal/mol, reaction energy -26.3 ± 0.6 kcal/mol

OC([CH:3]1CO[N:2]1[CH3:1])=[S:4]>>O/C(=[CH:3]\CO[N:2]=[CH2:1])[SH:4]
broken C1-H5, N2-C3; formed S4-H5
barrier 50.4 ± 0.6 kcal/mol, reaction energy -0.9 ± 0.6 kcal/mol

CN1OC[CH:1]1C(O)=[S:2]>>CN1OC/[C:1]1=C(/O)[SH:2]
broken C1-H3; formed S2-H3
barrier 60.3 ± 0.6 kcal/mol, reaction energy +16.2 ± 0.6 kcal/mol


F[PH:1]C1=[O+]CC=C1[S-:2]>>F/[P:1]=C1\OCC=C1[SH:2]
broken P1-H3; formed S2-H3
barrier 7.5 ± 0.6 kcal/mol, reaction energy -19.9 ± 0.6 kcal/mol

FPC1=[O+:1][CH2:2]C=C1[S-]>>FPC(C(=S)C=[CH2:2])=[O:1]
broken O1-C2
barrier 16.6 ± 0.6 kcal/mol, reaction energy -14.3 ± 0.6 kcal/mol

F[PH:1][C:2]1=[O+]CC=C1[S-:3]>>F[P:1]1[CH:2]2OCC=C2[S:3]1
broken P1-H4; formed P1-S3, C2-H4
barrier 23.4 ± 0.6 kcal/mol, reaction energy -24.8 ± 0.6 kcal/mol

FPC1=[O+][CH2:1][CH:2]=C1[S-]>>FPC1=C([S-])[CH2:2][CH:1]=[O+]1
broken C1-H3; formed C2-H3
barrier 37.6 ± 0.6 kcal/mol, reaction energy +10.5 ± 0.6 kcal/mol